Computed reactions, easiest found (gas phase, no zero-point energy; products apart, ions in contact)

**CCC1(CO)NC(Cl)=C1[SiH3]**

| product | barrier (kcal/mol) | reaction energy (kcal/mol) |
|---|---|---|
| CC/C(CO)=C(\[SiH3])C(=N)Cl | 29 ± 1 | -11 ± 1 |
| CC[C@]12CO[C@](Cl)(N1)[C@@H]2[SiH3] | 48 ± 1 | 0 ± 1 |
| CC/C(CO)=N/C#C[SiH3].Cl | 56 ± 1 | 16 ± 1 |

---

**COCN(CS)[N+]#N**

| product | barrier (kcal/mol) | reaction energy (kcal/mol) |
|---|---|---|
| COC/[NH+]=C/S.N#N | 18 ± 1 | -77 ± 1 |
| COC[N+]1=NNSC1 | 39 ± 1 | -15 ± 1 |
| CO/C=[N+](\CS)N=N | 40 ± 1 | -15 ± 1 |
| C=O.C=[N+](CS)N=N | 43 ± 1 | 11 ± 1 |

---

**O=C(Cl)C1=CCC1**

| product | barrier (kcal/mol) | reaction energy (kcal/mol) |
|---|---|---|
| C=CC(=C)C(=O)Cl | 35 ± 1 | -6 ± 1 |
| Cl.O=C=C1C=CC1 | 55 ± 1 | 34 ± 1 |
| ClC1=C2CCC2O1 | 70 ± 1 | 55 ± 1 |
| O=C=C=CCCCl | 90 ± 1 | 19 ± 1 |

---

**NO[C@]12CN1[C@H]2O**

| product | barrier (kcal/mol) | reaction energy (kcal/mol) |
|---|---|---|
| NO[C]C/N=C\O | 29 ± 1 | 3 ± 1 |
| C=C(/N=C/O)ON | 32 ± 1 | -42 ± 1 |
| NOC1(C=O)CN1 | 33 ± 1 | -27 ± 1 |
| NOC1(O)C=NC1 | 46 ± 1 | -25 ± 1 |

---

**C=C=C(C=S)CN**

| product | barrier (kcal/mol) | reaction energy (kcal/mol) |
|---|---|---|
| C=C1SC=C1CN | 25 ± 1 | -7 ± 1 |
| C#C/C(=C\S)CN | 33 ± 1 | 1 ± 1 |
| C=C=C=CS.C=N | 45 ± 1 | 36 ± 1 |
| C=N.CC#CC=S | 51 ± 1 | 24 ± 1 |

---

**CN=C=C(N)PC**

| product | barrier (kcal/mol) | reaction energy (kcal/mol) |
|---|---|---|
| C/N=C/C(N)=P/C | 37 ± 1 | -23 ± 1 |
| CPC(C)(N)C#N | 45 ± 2 | -31 ± 1 |
| C=P.CNC#CN | 50 ± 1 | 45 ± 1 |
| C/N=C/C1(N)CP1 | 51 ± 1 | -10 ± 1 |
| C/N=[C-]/C([NH3+])=P/C | 52 ± 1 | 46 ± 1 |